Calculated reaction path (electronic energies, gas phase; machine-learned potential, ±0.8 kcal/mol)

Nc1ccc(C(Cl)CCC[O-])cc1 → Nc1ccc([C-](Cl)CCCO)cc1 ([1,5] hydrogen shift)

Reactant (Å):
O -2.50 0.03 1.31
C -2.97 1.26 1.00
C -1.89 2.37 1.08
C -0.64 1.93 0.33
C 0.17 0.91 1.14
Cl 1.43 1.79 2.12
C 0.79 -0.17 0.30
C -0.08 -1.20 -0.10
C 0.38 -2.22 -0.93
C 1.70 -2.23 -1.38
N 2.17 -3.30 -2.19
C 2.56 -1.21 -0.98
C 2.10 -0.19 -0.15
H -3.36 1.33 -0.05
H -3.82 1.61 1.64
H -1.63 2.56 2.13
H -2.28 3.30 0.66
H 0.01 2.76 0.04
H -0.96 1.43 -0.59
H -0.51 0.46 1.86
H -1.11 -1.15 0.25
H -0.29 -3.01 -1.23
H 2.92 -3.01 -2.79
H 1.43 -3.70 -2.74
H 3.59 -1.22 -1.32
H 2.78 0.59 0.16

Transition state (Å), 10 kcal/mol above it:
O -2.91 0.88 1.06
C -2.76 2.23 0.75
C -1.38 2.78 1.15
C -0.26 1.96 0.52
C -0.37 0.51 0.98
Cl 0.20 0.42 2.73
C 0.41 -0.48 0.20
C 0.27 -1.85 0.48
C 0.93 -2.82 -0.26
C 1.76 -2.46 -1.33
N 2.46 -3.46 -2.05
C 1.91 -1.12 -1.62
C 1.25 -0.14 -0.86
H -2.88 2.42 -0.34
H -3.54 2.83 1.25
H -1.29 2.75 2.24
H -1.31 3.83 0.83
H 0.73 2.40 0.71
H -0.42 1.96 -0.56
H -1.76 0.46 1.03
H -0.38 -2.14 1.30
H 0.80 -3.87 -0.01
H 2.66 -3.16 -2.99
H 1.94 -4.32 -2.09
H 2.56 -0.82 -2.43
H 1.41 0.90 -1.11

Product (Å), at +4 kcal/mol:
O -2.98 1.36 0.53
C -2.39 2.64 0.42
C -1.17 2.80 1.31
C -0.03 1.86 0.92
C -0.39 0.39 1.08
Cl -0.36 0.02 2.86
C 0.33 -0.58 0.29
C 0.72 -1.86 0.76
C 1.32 -2.81 -0.07
C 1.58 -2.54 -1.41
N 2.25 -3.50 -2.23
C 1.23 -1.29 -1.89
C 0.63 -0.33 -1.08
H -2.09 2.83 -0.62
H -3.15 3.38 0.68
H -1.45 2.62 2.35
H -0.82 3.84 1.24
H 0.87 2.11 1.49
H 0.21 2.04 -0.13
H -2.21 0.74 0.67
H 0.54 -2.11 1.79
H 1.61 -3.76 0.35
H 2.11 -3.27 -3.21
H 1.87 -4.43 -2.08
H 1.42 -1.04 -2.93
H 0.35 0.61 -1.52

Bond lengths, start to saddle to product (Å; atoms in order): C5–H20 1.09, 1.39, 1.90; O1–H20 2.11, 1.22, 1.00


C[C@@H]1[SiH2]CN2C[C@H]12 → C[SiH2][C@@H](C)[C@H]1C=N1

Reactant (Å):
C -0.43 -1.34 -1.60
C -0.71 -0.66 -0.25
Si -0.97 1.20 -0.26
C -0.10 1.47 1.40
N 0.73 0.27 1.66
C 1.66 -0.04 0.57
C 0.43 -0.85 0.73
H -1.28 -1.25 -2.27
H 0.43 -0.89 -2.09
H -0.23 -2.40 -1.46
H -1.61 -1.11 0.19
H -2.39 1.61 -0.25
H -0.31 1.86 -1.40
H -0.84 1.54 2.21
H 0.53 2.35 1.47
H 2.62 -0.43 0.88
H 1.70 0.65 -0.26
H 0.52 -1.82 1.19

Transition state (Å), 76 kcal/mol above it:
C -0.81 -1.51 -1.35
C -0.64 -0.67 -0.07
Si -0.77 1.14 -0.56
C -0.01 2.29 0.67
N 0.76 -0.86 2.08
C 1.57 -0.08 1.23
C 0.66 -1.07 0.63
H -1.73 -1.26 -1.88
H 0.03 -1.34 -2.03
H -0.84 -2.58 -1.11
H -1.46 -0.91 0.60
H -2.21 1.46 -0.77
H -0.07 1.33 -1.84
H -0.28 2.28 1.73
H 0.59 3.14 0.37
H 2.65 -0.16 1.30
H 1.22 0.99 1.13
H 1.06 -2.03 0.32

Product (Å), at +15 kcal/mol:
C -1.05 -1.62 -1.13
C -0.50 -0.71 -0.02
Si -0.39 1.06 -0.64
C -0.05 2.31 0.71
N 1.12 -1.09 2.01
C 1.83 -0.48 1.17
C 0.81 -1.27 0.51
H -2.03 -1.28 -1.46
H -0.39 -1.62 -1.99
H -1.15 -2.65 -0.78
H -1.21 -0.72 0.82
H -1.68 1.40 -1.28
H 0.67 1.13 -1.68
H -0.80 2.23 1.49
H -0.09 3.32 0.30
H 2.65 0.21 1.16
H 0.93 2.17 1.17
H 1.08 -2.24 0.11

Changing bonds at start, saddle and product (Å; atoms numbered as listed): C4–N5 1.48, 3.53, 3.83; C6–H17 1.09, 1.13, 2.81; C4–H17 2.59, 1.84, 1.09


C/C=C(/C)N1NC1=O → C=C/C(C)=N\C(N)=O

Reactant (Å):
C -1.50 -0.15 1.53
C -0.52 -0.93 0.71
C 0.16 -0.50 -0.35
C 1.08 -1.34 -1.18
N -0.03 0.82 -0.88
N 1.35 1.62 -1.00
C 0.31 1.93 -0.14
O -0.04 2.67 0.71
H -1.67 0.85 1.14
H -1.16 -0.06 2.56
H -2.46 -0.67 1.55
H -0.38 -1.97 0.98
H 0.70 -1.40 -2.20
H 2.07 -0.90 -1.22
H 1.15 -2.34 -0.77
H 1.28 2.13 -1.88

Transition state (Å), 19 kcal/mol above it:
C -0.63 -0.21 1.61
C -0.43 -0.98 0.43
C -0.00 -0.40 -0.79
C 0.25 -1.27 -1.99
N 0.36 0.85 -0.87
N 0.97 1.91 1.10
C 0.06 1.85 0.05
O -0.94 2.53 -0.03
H -1.36 0.59 1.53
H 0.33 0.51 1.67
H -0.74 -0.79 2.53
H -0.30 -2.06 0.51
H -0.58 -1.17 -2.69
H 1.16 -0.96 -2.49
H 0.32 -2.32 -1.71
H 1.89 1.70 0.71

Product (Å), at -52 kcal/mol:
C -1.58 -0.52 1.18
C -0.64 -1.08 0.41
C 0.05 -0.41 -0.72
C 0.23 -1.26 -1.94
N 0.51 0.78 -0.74
N 1.52 1.69 1.12
C 0.39 1.64 0.36
O -0.59 2.32 0.58
H -1.89 0.50 1.05
H 1.59 2.46 1.76
H -2.06 -1.11 1.95
H -0.39 -2.12 0.54
H -0.74 -1.56 -2.34
H 0.79 -0.71 -2.70
H 0.77 -2.18 -1.69
H 2.38 1.33 0.73

Bond lengths, start to saddle to product (Å; atoms in order): C1–H10 1.09, 1.21, 4.39; N5–N6 1.60, 2.32, 2.31; N6–H10 4.67, 1.64, 1.00